Isomers by computed energy, kcal/mol (gas phase, no zero-point energy; best shapes found; ±0.6 kcal/mol)

CC1(C)NC(Br)=NO1 < CC(C)=N/C(Br)=N\O < C=C(C)N/C(Br)=N\O < CC1(C)N=CN(Br)O1 < CC(C)/N=C(/Br)N=O
0, 8, 15, 18, 30

C=C1C=C(F)C(=O)N1C < CN1C/C1=C/C(F)=C=O < C=[N+]1C/C1=C/C(F)=C/[O-] < CN1C=C1C1C(O)=C1F
0, 77, 86, 142

CC(O)(P)SC=S < CC1(P)OSCS1 < CC(=P)SCSO < C=C(P)SCSO ≈ CC(=P)OSCS < C=C(P)OSCS
0, 4, 11, 17, 17, 23

CCC(C)(C)Br < CC(C)(C)CBr < CC(C)CCBr
0, 1, 4

O=CC=C=NCCO < OC1C=C=NCCO1 < OC=C=C=NCCO
0, 18, 21

COCC(N)(O)C=O ≈ COCC(=N)C(O)O < CO/C=C(\N)C(O)O < CO/C=C(/N)C(O)O < COC[C@]1(N)O[C@@H]1O < COC[C-]([NH3+])OC=O < COCC(N)(O)[C]O
0, 0, 2, 5, 13, 44, 48

CN1CP(C)OC1(C)C < C=C(C)N(C)CP(C)O < C=C(C)OP(C)CNC < C=PCN(C)C(C)(C)O
0, 12, 19, 36

CC(=O)C(C)(C)CP ≈ CC(=O)C(P)C(C)C < CC1(C)[C@H](P)[C@]1(C)O
0, 0, 20

CC1=CC(N2C=NCN2)CO1 < CC#C/C(CO)=N\C=N/CN < CC#CC(CO)N1C=NCN1 < CC#CC(CO)N1C=[NH+]C[N-]1
0, 13, 25, 48

CC(=O)N(C)CCC(C)N < CNCCC(C)(N)C(C)=O < CNC[CH-]C(C)([NH3+])C(C)=O
0, 14, 75